Isomers, calculated energies in kcal/mol (gas phase, electronic energies; best shapes found)

| isomer | energy |
|---|---|
| C/C(F)=N/CP(C)F | 0.0 |
| C=C(F)NCP(C)F | 11.9 ± 0.6 |
| C=C(F)N1C[PH]1(C)F | 32.7 ± 0.6 |

---

| isomer | energy |
|---|---|
| O=C(F)/C(=C/S)CF | 0.0 |
| O=C(F)C(C=S)CF | 4.9 ± 0.6 |
| O/C(F)=C(\C=S)CF | 7.8 ± 0.6 |
| OC1(F)SC=C1CF | 25.8 ± 0.6 |

---

| isomer | energy |
|---|---|
| Fc1ncoc1Cl | 0.0 |
| O=CN=C=C(F)Cl | 35.7 ± 0.5 |
| C#[N+]/C(F)=C(\[O-])Cl | 40.3 ± 0.5 |
| FC1(Cl)[C]OC=N1 | 55.1 ± 0.5 |
| O=CN1C(F)=C1Cl | 77.6 ± 0.5 |

---

| isomer | energy |
|---|---|
| COCC1=CNBC1 | 0.0 |
| B=NCC(=C)COC | 28.5 ± 0.6 |
| C=C(COC)C1BN1 | 46.6 ± 0.6 |
| C=C(COC)C1=[NH+][BH2-]1 | 58.4 ± 0.6 |
| B=[NH+][CH-]C(=C)COC | 84.6 ± 2.1 |

---

| isomer | energy |
|---|---|
| C[C@@]1(Cl)[C@@H](C(N)N)CN[C@@H]1F | 0.0 |
| C[C@@H](Cl)[C@H](C/N=C\F)C(N)N | 8.9 ± 0.8 |
| C=N[C@H](F)[C@](C)(Cl)CC(N)N | 12.7 ± 0.8 |

---

| isomer | energy |
|---|---|
| CC1=C[C@@H](N)C[C@H]1C | 0.0 |
| C/C(=C\C=N)C(C)C | 10.6 ± 0.6 |
| CC(C)=C(C)/C=C/N | 11.8 ± 0.6 |
| CC(C)=C(C)CC=N | 13.0 ± 0.6 |
| CC1=CC(N)C1(C)C | 21.1 ± 0.6 |
| C=C(C)[C@@]1(C)C[C@@H]1N | 24.2 ± 0.6 |

---

| isomer | energy |
|---|---|
| CN(N)CC(=O)O | 0.0 |
| COC(=O)CNN | 8.0 ± 0.5 |
| CO/C(O)=C\NN | 35.7 ± 0.5 |

---

| isomer | energy |
|---|---|
| C=C(C)C(CCl)c1ccccc1 | 0.0 |
| C=CCC(CCl)c1ccccc1 | 2.3 ± 0.8 |
| ClCC(c1ccccc1)C1CC1 | 8.2 ± 0.8 |

---

| isomer | energy |
|---|---|
| CC(C)OC1=CC=NCC1 | 0.0 |
| C=NC[C@@H]1C[C@@H](C)OC1=C | 9.5 ± 0.7 |
| C=NC/C=C1/CCC(C)O1 | 10.5 ± 0.7 |
| CC(C)O[C@@]12CN=C[C@@H]1C2 | 17.5 ± 0.7 |
| C=N/C=C\C(=C)OC(C)C | 25.6 ± 0.7 |
| C=NC1C=C(OC(C)C)C1 | 32.0 ± 0.7 |

---

| isomer | energy |
|---|---|
| CCOC(=O)C(N)(S)Cl | 0.0 |
| NC(S)(Cl)C(=O)CCO | 10.4 ± 0.6 |
| N[C@@](S)(Cl)[C@]1(O)CCO1 | 18.1 ± 0.6 |
| [NH3+][C@@]([S-])(Cl)[C@]1(O)CCO1 | 36.7 ± 0.7 |